Loss of ethanol, calculated (electronic energies, gas phase; products apart; closed-shell steps only)

(reaction energy, barrier; kJ/mol)
CCOC(C)(C)BO → C=C(C)BO.CCO: 60 ± 2, 256 ± 2
C=NC(O)(CO)CCO → C=NC(=O)CO.CCO: 45 ± 3, 364 ± 3
C=C(F)[C@@]1(F)C[C@]1(P)OCC → C=C(F)C1(F)CC1=P.CCO: 90 ± 3, 232 ± 3
CCO[C@@H](C(C)C)[C@@H](C)Cl → CC(C)=CC(C)Cl.CCO: 51 ± 3, 286 ± 3
C=C(C)CC(C)OCC → C=CCC(=C)C.CCO: 77 ± 2, 297 ± 2
CCOC(C)(C)BO → CC(C)B=O.CCO: -15 ± 2, 240 ± 2